Loss of methanol, calculated (gas phase, no zero-point energy; products apart, ions in contact; closed-shell steps only; from a machine-learned potential)

reaction energy, barrier in kJ/mol
- COC(N)(CSC)OC → CO.CO/C(N)=C/SC: 81 ± 3, 216 ± 3
- COCCBBr → C=CBBr.CO: 58 ± 2, 200 ± 2
- C=C(C)BCCOC → C=CBC(=C)C.CO: 57 ± 2, 212 ± 2
- COC(=O)COP(=O)([O-])O → CO.O=C1COP(=O)([O-])O1: -29 ± 3, 203 ± 3
- COCC(CCc1ccccc1)N=O → C=C(CCc1ccccc1)N=O.CO: 48 ± 4, 229 ± 4
- C=CCBCC(=O)OC → C=CCBC=C=O.CO: 107 ± 3, 256 ± 3
- COCBBr → C=BBr.CO: 134 ± 1, 359 ± 2
- CON(N)CCC(C)F → CC(F)C/C=N/N.CO: -75 ± 3, 196 ± 3
- COCN[SiH](C)O → CO.[CH2-]/[NH+]=[Si](/C)O: 262 ± 2, 297 ± 2
- C=CC(C)(CSN)OC → C=CC(=C)CSN.CO: 54 ± 3, 284 ± 3
- CCC1(CNOC)CN=CO1 → CCC1(C=N)CN=CO1.CO: -81 ± 3, 250 ± 3
- CC(C)BCCCO → C=CBC(C)C.CO: 94 ± 2, 355 ± 9